Isomers, calculated energies in kJ/mol (gas phase, electronic energies; best shapes found; ±3 kJ/mol)

ClCc1ccncc1 < [C-]#[N+]/C=C\C(=C)CCl < ClC[C@]12[C@@H]3[C@H]1C=N[C@@H]32 < ClCC1=C=CN=CC1
0, 212, 264, 310

---

C=C1O[C@H](C)C(=S)[C@@H]1F < C=CC(=S)C(O)C(=C)F < C=C(F)[C@@H]1O[C@H](C)C1=S < C=C(F)[C@@H]1O[C@@]12S[C@H]2C
0, 33, 70, 105

---

CCCSC(N)=O < NC1(O)CCCS1 < CCCSC(=N)O
0, 48, 68

---

C[C@H]1S[C@@H](N)COP[C@@H]1F < C[C@@H](S[C@@H](N)C=O)[C@@H](F)P < C[C@@H](S/C(N)=C\O)[C@@H](F)P
0, 69, 92